Isomers by computed energy, kcal/mol (gas phase, electronic energies; best shapes found)

| isomer | energy |
|---|---|
| CS(=O)(=O)C1CP1 | 0 |
| CS(=O)(=O)CC=P | 5 ± 1 |
| CS(=O)(=O)/C=C/P | 7 ± 1 |
| CS(=O)(O)=CC=P | 42 ± 1 |
| C=S(=O)(O)/C=C/P | 53 ± 1 |
| CS(=O)(O)=C=CP | 61 ± 1 |

| isomer | energy |
|---|---|
| CC(Br)SC=S | 0 |
| S[C@@H]1C[C@@H](Br)S1 | 5 ± 1 |
| C[CH-][S+](Br)C=S | 33 ± 1 |

| isomer | energy |
|---|---|
| CN/N=C1/CPCC1=O | 0 |
| C/N=N/C1=C(O)CPC1 | 7 ± 1 |
| C=NNC1=C(O)CPC1 | 12 ± 1 |

| isomer | energy |
|---|---|
| C/C(SN=C=S)=C1/CC1S | 0 |
| C/C(=[S+]/N=C/[S-])C1=CC1S | 40 ± 1 |
| CC(/[S+]=N\C=S)=C1/CC1[S-] | 45 ± 2 |

| isomer | energy |
|---|---|
| [NH+]#CCc1ccco1 | 0 |
| [NH2+]=C1C=C2OC=CC12 | 13 ± 1 |
| N=C=CC1C=CC=[O+]1 | 16 ± 1 |
| N#CCc1ccc[oH+]1 | 24 ± 1 |
| C=C=CC(=O)CC#[NH+] | 24 ± 1 |

| isomer | energy |
|---|---|
| CC1CCCN1CO | 0 |
| CC1CCN(CO)C1 | 2 ± 1 |
| CC1CCCN(O)C1 | 23 ± 1 |